[R]CS(=O)(=O)Cl with hydroxyborane (addition): calculated barriers against R (electronic energies, gas phase; relative to separate molecules; lowest routes found; machine-learned potential, ±0.6 kcal/mol)

R = chloromethyl: BO.O=S(=O)(Cl)CCCl → O=[SH](Cl)(CCCl)OBO

barrier relative to R = H, reaction energy (kcal/mol)
- chloromethyl  -2  7
- methylsulfonyl  6  -6
- fluoro  1  -3
- cyano  1  8
- hydroxy  -2  -2
- bromo  -1  3
- H  0  9
(R = H: 26 kcal/mol)